Calculated reaction path (electronic energies, gas phase; ±0.6 kcal/mol)

Nc1cnc(F)cc1Cl → Nc1[c-][nH+]c(F)cc1Cl ([1,2] hydrogen shift)

Reactant (Å):
N 1.782 -1.217 -0.176
C 0.681 -0.378 -0.109
C 0.679 0.877 -0.715
N -0.374 1.697 -0.745
C -1.468 1.282 -0.163
F -2.517 2.108 -0.204
C -1.620 0.068 0.486
C -0.515 -0.764 0.505
Cl -0.603 -2.290 1.303
H 2.663 -0.746 -0.295
H 1.818 -1.925 0.539
H 1.577 1.235 -1.203
H -2.549 -0.210 0.956

Transition state (Å), 88.0 kcal/mol above it:
N 1.839 -1.326 -0.060
C 0.784 -0.443 -0.016
C 0.920 0.840 -0.592
N -0.203 1.650 -0.643
C -1.407 1.246 -0.238
F -2.428 2.064 -0.459
C -1.563 0.067 0.437
C -0.443 -0.763 0.554
Cl -0.624 -2.262 1.400
H 2.729 -0.888 -0.220
H 1.846 -2.055 0.632
H 0.619 1.817 -1.480
H -2.513 -0.211 0.864

Product (Å), at 43.2 kcal/mol:
N 1.886 -1.355 0.117
C 0.815 -0.498 0.008
C 1.040 0.728 -0.691
N -0.084 1.475 -0.809
C -1.317 1.175 -0.343
F -2.256 2.083 -0.593
C -1.545 0.026 0.336
C -0.436 -0.819 0.511
Cl -0.668 -2.291 1.392
H 2.771 -0.908 -0.050
H 1.871 -2.021 0.871
H -0.000 2.359 -1.288
H -2.522 -0.219 0.718

Changing bonds at start, saddle and product (Å; atoms numbered as listed): C3–H12 1.08, 1.35, 2.03; N4–H12 2.06, 1.18, 1.01